Easiest reactions found, calculated (gas phase, no zero-point energy; reactants and products apart; closed-shell steps only)

product, reaction energy, barrier (kJ/mol)

Start: C/C=C1\CCOC(Br)=C1C
C=C/C(=C\C)C(C)C(=O)Br	-13 ± 3	278 ± 3

Start: NCC1=CN(S)C1O
NCC(/C=N/S)=C\O	-97 ± 2	56 ± 2
NCC(=C/O)/C=N/S	-103 ± 2	100 ± 2
NC/C(C=O)=C/NS	-119 ± 2	180 ± 2
NC[C@H]1C=[N+]([S-])[C@@H]1O	-38 ± 2	191 ± 2
[NH3+]C/[C-]=C/N(S)C=O	156 ± 2	234 ± 2

Start: CPC[C@H](F)[C@@H](O)N=O
CP1CC(F)C(O)[NH+]1[O-]	-66 ± 3	96 ± 9
CPC/C=C(/O)N=O.F	17 ± 3	246 ± 3
C=CC(O)N=O.CPF	17 ± 3	259 ± 3
CPCC(F)/C(O)=N\O	-77 ± 3	263 ± 3

Start: CC(C)(O)OC(F)Cl
CC(C)=O.Cl.O=CF	41 ± 2	79 ± 2
CC(C)=O.OC(F)Cl	34 ± 2	180 ± 2
C=C(C)OC(F)Cl.O	88 ± 2	301 ± 2

Start: CC1=NCCP(C)C1=O
C=C1NCCP(C)C1=O	25 ± 3	280 ± 3
C=C/N=C(/C)C(=O)PC	104 ± 3	284 ± 3
CC1=[NH+]CC=P(C)=C1[O-]	177 ± 9	295 ± 3
C/P=C/C/N=C(/C)C=O	129 ± 3	296 ± 3
C=C/N=C(C)\C(O)=P\C	119 ± 3	300 ± 3

Start: C/C=N/C(=C\C(C)C)ON
CCN=C=CC(C)C.N=O	150 ± 3	244 ± 3

Start: C=C/C(OC)=C(\Cl)Br
COC1=CCC1(Cl)Br	1 ± 2	177 ± 2
C=C[C-]([O+]=C)C(Cl)Br	157 ± 3	236 ± 3
C=O.CC=C=C(Cl)Br	106 ± 2	271 ± 2
C=CC(=O)C(C)(Cl)Br	-109 ± 2	300 ± 2
C=C=C=C(Cl)Br.CO	168 ± 2	357 ± 2

Start: C=C=CCCN.C=CCOC=S
C=C1C[C@H](COC=S)[C@@H]1CCN	-141 ± 4	124 ± 4